[R]CN=C=N with ethanol (addition): computed barriers against R (electronic energies, gas phase; relative to separate molecules; lowest routes found; ±0.7 kcal/mol)

R = trifluoromethyl: CCO.N=C=NCC(F)(F)F → CCOC(=N)NCC(F)(F)F

| R | barrier (kcal/mol) | reaction energy (kcal/mol) |
|---|---|---|
| trifluoromethyl | 28.7 | -27.3 |
| fluoromethyl | 31.0 | -26.6 |
| acetamido | 32.0 | -29.3 |
| silyl | 32.7 | -25.4 |
| H | 32.8 | -26.9 |
| methyl | 33.0 | -26.5 |
| acetoxy | 33.1 | -27.4 |
| chloromethyl | 33.6 | -26.4 |
| trimethylsilyl | 35.9 | -26.2 |
| dihydroxyboryl | 36.4 | -23.3 |